Computed reactions, easiest found (electronic energies, gas phase; reactants and products apart; closed-shell steps only)

{
 "reactant": "CNC.COCO",
 "reactions_kcal_mol": [
  {
   "product": "CN(C)CO.CO",
   "barrier": 71,
   "reaction_energy": -2,
   "error": 1
  },
  {
   "product": "CN.COCOC",
   "barrier": 80,
   "reaction_energy": 4,
   "error": 1
  },
  {
   "product": "CNCCO.CO",
   "barrier": 95,
   "reaction_energy": -4,
   "error": 1
  },
  {
   "product": "CCNC.OCO",
   "barrier": 97,
   "reaction_energy": -12,
   "error": 2
  }
 ]
}

---

{
 "reactant": "COCCC(=S)OC",
 "reactions_kcal_mol": [
  {
   "product": "COCCC(=O)SC",
   "barrier": 50,
   "reaction_energy": -14,
   "error": 1,
   "type": "[1,3] shift of a group"
  },
  {
   "product": "C=CC(=S)OC.CO",
   "barrier": 61,
   "reaction_energy": 15,
   "error": 1,
   "type": "loss of methanol"
  },
  {
   "product": "COC/C=C(\\S)OC",
   "barrier": 64,
   "reaction_energy": 16,
   "error": 1,
   "type": "[1,3] hydrogen shift"
  },
  {
   "product": "COC1(S)CCOC1",
   "barrier": 72,
   "reaction_energy": 0,
   "error": 1
  },
  {
   "product": "CO.COCC=C=S",
   "barrier": 78,
   "reaction_energy": 36,
   "error": 1,
   "type": "loss of methanol"
  },
  {
   "product": "C=O.COCCC=S",
   "barrier": 82,
   "reaction_energy": 29,
   "error": 1,
   "type": "loss of formaldehyde"
  },
  {
   "product": "C=O.COCC[C]S",
   "barrier": 89,
   "reaction_energy": 75,
   "error": 1,
   "type": "loss of formaldehyde"
  }
 ]
}

---

{
 "reactant": "COCCC(=S)OCC1CC1",
 "reactions_kcal_mol": [
  {
   "product": "C=CC(=S)OCC1CC1.CO",
   "barrier": 59,
   "reaction_energy": 15,
   "error": 1,
   "type": "loss of methanol"
  },
  {
   "product": "C=CCCOC(=S)CCOC",
   "barrier": 71,
   "reaction_energy": -5,
   "error": 2
  },
  {
   "product": "CC/C=C/OC(=S)CCOC",
   "barrier": 76,
   "reaction_energy": -5,
   "error": 2
  },
  {
   "product": "CO[C@@H]1C[C@H](OCC2CC2)S1",
   "barrier": 79,
   "reaction_energy": 13,
   "error": 1
  },
  {
   "product": "CO.S=C1CCC(C2CC2)O1",
   "barrier": 104,
   "reaction_energy": -3,
   "error": 1,
   "type": "loss of methanol"
  }
 ]
}

---

{
 "reactant": "C=COC.COC(=O)CO",
 "reactions_kcal_mol": [
  {
   "product": "COC(=O)COC(C)OC",
   "barrier": 44,
   "reaction_energy": -19,
   "error": 1,
   "type": "addition"
  },
  {
   "product": "COCCOCC(=O)OC",
   "barrier": 65,
   "reaction_energy": -8,
   "error": 1,
   "type": "addition"
  },
  {
   "product": "COCC(OC)C(=O)CO",
   "barrier": 70,
   "reaction_energy": 1,
   "error": 1
  },
  {
   "product": "CO/C=C\\C(O)(CO)OC",
   "barrier": 77,
   "reaction_energy": 3,
   "error": 1,
   "type": "addition"
  }
 ]
}

---

{
 "reactant": "CN1O[C@]2(N)C[C@@]1(F)C2",
 "reactions_kcal_mol": [
  {
   "product": "CN1CC1(F)CC(N)=O",
   "barrier": 47,
   "reaction_energy": -48,
   "error": 2
  },
  {
   "product": "C=C(N)ON(C)C(=C)F",
   "barrier": 50,
   "reaction_energy": 5,
   "error": 1
  },
  {
   "product": "CN(O)C1(F)C=C(N)C1",
   "barrier": 50,
   "reaction_energy": 0,
   "error": 1
  }
 ]
}

---

{
 "reactant": "CN1OCCC1=O",
 "reactions_kcal_mol": [
  {
   "product": "C=NC(=O)CCO",
   "barrier": 65,
   "reaction_energy": -19,
   "error": 2
  },
  {
   "product": "C=CC(=O)N(C)O",
   "barrier": 73,
   "reaction_energy": 9,
   "error": 1
  },
  {
   "product": "COC1=NOCC1",
   "barrier": 76,
   "reaction_energy": 14,
   "error": 1,
   "type": "[1,3] shift of a group"
  },
  {
   "product": "CN1OCC=C1O",
   "barrier": 78,
   "reaction_energy": 26,
   "error": 1,
   "type": "[1,3] hydrogen shift"
  },
  {
   "product": "C=NOCCC=O",
   "barrier": 83,
   "reaction_energy": 22,
   "error": 1
  }
 ]
}